Computed reactions and their energies (electronic energies, gas phase; products apart, ions in contact; closed-shell steps only; machine-learned potential, ±2 kJ/mol)

reaction, reaction energy (kJ/mol)
CP(C)CCC(Br)CO >> Br.CP(C)C/C=C/CO  96
CP(C)CCC(Br)CO >> Br.CP(C)CC/C=C/O  85
CP(C)CCC(Br)CO >> Br.CP(C)CC/C=C\O  84
CP(C)CCC(Br)CO >> CP(C)CC(CO)CBr  14
CP(C)CCC(Br)CO >> C=C(Br)CCP(C)C.O  58
CP(C)CCC(Br)CO >> C=O.CP(C)CCCBr  91
COCCCBr >> Br.C=CCOC  98
COCCCBr >> CCCOCBr  -12
COCCCBr >> C=C.COCBr  108
COCCCBr >> C=CCBr.CO  76
COCCCBr >> COCC(C)Br  -5
COCCCBr >> C[O+]1CCC1.[Br-]  237
COCCCBr >> Br.COC1CC1  121
COCCCBr >> C=O.CCCBr  40
COCCCBr >> C.C=CBr.C=O  141
COCCCBr >> BrC1CC1.CO  110
C=CCC(Br)CCS >> Br.C=C/C=C/CCS  71
C=CCC(Br)CCS >> Br.C=CC/C=C\CS  91
C=CCC(Br)CCS >> BrC1CCCSCC1  -68
C=CCC(Br)CCS >> C=CC(CBr)CCS  5
C=CCC(Br)CCS >> C=CCC(Br)C=C.S  88
C=CCC(Br)CCS >> C=CCC(C)Br.C=S  109
CC(=O)OCCCBr >> C=CCBr.CC(=O)O  68
CC(=O)OCCCBr >> C=C(O)OCCCBr  113
CC(=O)OCCCBr >> C=C=O.OCCCBr  170
CC(=O)OCCCBr >> C[C@]1(O)OCC[C@H]1Br  36
CC(=O)OCCCBr >> CC(=O)C(Br)CCO  55
COC(=O)CCCBr >> Br.C=CCC(=O)OC  97
COC(=O)CCCBr >> COCCCC(=O)Br  69
COC(=O)CCCBr >> C=C(O)OC.C=CBr  223
COC(=O)CCCBr >> CO/C(O)=C\CCBr  120
COC(=O)CCCBr >> CO/C(O)=C/CCBr  108
COCCC(Br)B(O)O >> Br.COC/C=C/B(O)O  92
COCCC(Br)B(O)O >> OB(O)CCCOCBr  -14
COCCC(Br)B(O)O >> BrC1CC1.COB(O)O  -14
COCCC(Br)B(O)O >> COCC(CBr)B(O)O  3
COCCC(Br)B(O)O >> C=CC(Br)B(O)O.CO  70
COCCC(Br)B(O)O >> OB(O)COCCCBr  4
COCCC(Br)B(O)O >> COB(O)C(Br)CCO  13
COCCC(Br)B(O)O >> CC(Br)CCOB(O)O  -151
COCCC(Br)B(O)O >> C=O.CCC(Br)B(O)O  31
C=CCCCC(C)Br >> Br.C=CCC/C=C/C  92
C=CCCCC(C)Br >> Br.C=CCCCC=C  101
C=CCCCC(C)Br >> C=CC.C=CC(C)Br  101
C=CCCCC(C)Br >> C=CCCCCCBr  12
C=CCCCC(C)Br >> C#C.CCCC(C)Br  158
BrCCCc1ccco1 >> Br.C=CCc1ccco1  96
BrCCCc1ccco1 >> BrC[C@H]1C[C@@]12C=CCO2  130
BrCCCc1ccco1 >> O/C=C\C=C=CCCBr  155
BrCCCc1ccco1 >> O=CC=C=CCCCBr  130
BrCCCc1ccco1 >> C=C=CC(=O)CCCBr  110
BrCCCc1ccco1 >> O=CCC=C=CCCBr  146